Lowest calculated barriers found (gas phase, electronic energies; reactants and products apart; ±0.6 kcal/mol)

Reactions of CO.O=C(O)CCBr

| product | reaction energy (kcal/mol) | barrier (kcal/mol) |
|---|---|---|
| COC(O)(O)CCBr | -0.7 | 39.9 |
| COC(=O)CCBr.O | -4.5 | 46.8 |